Easiest reactions found, calculated (electronic energies, gas phase; reactants and products apart; closed-shell steps only; from a machine-learned potential)

reactant: CC[C@H]1[C@H](C)C[C@H](N)[C@@]1(C)N
product: CC[C@H]([C-](C)[NH3+])[C@H](C)CC=N
barrier: 89.5 ± 0.8 kcal/mol
reaction energy: 76.8 ± 0.8 kcal/mol

reactant: CC[C@H]1[C@H](C)C[C@H](N)[C@@]1(C)N
product: CCC[C@H](C)C[C@H](N)C(C)=N
barrier: 94.5 ± 0.8 kcal/mol
reaction energy: 10.8 ± 0.8 kcal/mol

reactant: CC[C@H]1[C@H](C)C[C@H](N)[C@@]1(C)N
product: C=CC[C@H](N)[C@@](C)(N)CCC
barrier: 112.0 ± 0.8 kcal/mol
reaction energy: 18.9 ± 0.8 kcal/mol

reactant: CCC(O)(CC)C(C)OCl
product: CC.CCC(=O)C(C)OCl
barrier: 86.4 ± 0.7 kcal/mol
reaction energy: 11.6 ± 0.7 kcal/mol

reactant: CCC(O)(CC)C(C)OCl
product: CCC(=O)CC.CCOCl
barrier: 91.1 ± 0.7 kcal/mol
reaction energy: 10.6 ± 0.7 kcal/mol

reactant: S=CC1=C=C2CC2=C1
product: C=C1C#CC(C=S)=C1
barrier: 13.5 ± 0.6 kcal/mol
reaction energy: -25.1 ± 0.6 kcal/mol

reactant: CC(C)=CN(F)ON
product: CC(C)(/C=N/F)ON
barrier: 15.4 ± 2.1 kcal/mol
reaction energy: -31.4 ± 0.6 kcal/mol

reactant: O=C1CN=CON1
product: OC1=NOC=NC1
barrier: 42.0 ± 0.5 kcal/mol
reaction energy: 1.4 ± 0.5 kcal/mol

reactant: O=C1CN=CON1
product: C=NC=O.N=C=O
barrier: 43.1 ± 0.5 kcal/mol
reaction energy: -19.8 ± 0.5 kcal/mol

reactant: O=C1CN=CON1
product: OC1=CN=CON1
barrier: 70.7 ± 0.5 kcal/mol
reaction energy: 18.8 ± 0.5 kcal/mol

reactant: O=C1CN=CON1
product: NO/C=N\C=C=O
barrier: 78.4 ± 0.5 kcal/mol
reaction energy: 34.6 ± 0.5 kcal/mol

reactant: O=C1CN=CON1
product: O=C1CN=C(O)N1
barrier: 88.2 ± 0.5 kcal/mol
reaction energy: -56.4 ± 0.5 kcal/mol

reactant: C#COC(O)C(=C)C(=C)C
product: C=C(C)C(=C)C=O.C=C=O
barrier: 17.6 ± 0.4 kcal/mol
reaction energy: -23.9 ± 0.4 kcal/mol

reactant: C#COC(O)C(=C)C(=C)C
product: C=C(C)/C(=C\O)CC=C=O
barrier: 18.0 ± 0.4 kcal/mol
reaction energy: -34.3 ± 0.4 kcal/mol

reactant: C#COC(O)C(=C)C(=C)C
product: C#CO.C=C(C)C(=C)C=O
barrier: 38.6 ± 0.5 kcal/mol
reaction energy: 9.7 ± 0.4 kcal/mol

reactant: C#COC(O)C(=C)C(=C)C
product: C#CO[C@H]1O[C@]1(C)C(=C)C
barrier: 63.9 ± 0.4 kcal/mol
reaction energy: 12.1 ± 0.4 kcal/mol

reactant: C=C=C(S)/C(=C/CC)OC
product: C=C1C(S)=C(OC)C1CC
barrier: 28.2 ± 0.7 kcal/mol
reaction energy: -13.2 ± 0.7 kcal/mol

reactant: C=C=C(S)/C(=C/CC)OC
product: C=C=C1SC1(CCC)OC
barrier: 35.5 ± 0.7 kcal/mol
reaction energy: 2.7 ± 0.7 kcal/mol

reactant: C=C=C(S)/C(=C/CC)OC
product: C=C/C(S)=C(/OC)C1CC1
barrier: 66.3 ± 0.7 kcal/mol
reaction energy: -7.1 ± 0.7 kcal/mol

reactant: C=C=C=NC(=S)[SiH](C)O
product: C=CC1=NC(=S)[SiH](C)O1
barrier: 32.0 ± 0.7 kcal/mol
reaction energy: -39.7 ± 0.6 kcal/mol

reactant: C=C=C=NC(=S)[SiH](C)O
product: C[SiH](O)/C(S)=N/C1=C=C1
barrier: 64.9 ± 0.7 kcal/mol
reaction energy: 30.8 ± 0.7 kcal/mol

reactant: C=C1OOC1(C)OO
product: C=C=O.CC(=O)OO
barrier: 18.9 ± 2.0 kcal/mol
reaction energy: -72.7 ± 0.3 kcal/mol

reactant: C=C1OOC1(C)OO
product: C[C@@]12OO[C@]1(C)OO2
barrier: 52.3 ± 0.3 kcal/mol
reaction energy: -2.5 ± 0.3 kcal/mol

reactant: C=C1OOC1(C)OO
product: CC1=C(COO)OO1
barrier: 59.1 ± 0.3 kcal/mol
reaction energy: 11.3 ± 0.3 kcal/mol

reactant: C=CSCCS.PCCCl
product: SCCSCCPCCCl
barrier: 46.8 ± 0.7 kcal/mol
reaction energy: -23.9 ± 0.7 kcal/mol

reactant: CC1(F)BO1
product: CC(=O)BF
barrier: 30.2 ± 0.3 kcal/mol
reaction energy: -26.8 ± 0.3 kcal/mol

reactant: CC1(F)BO1
product: CC(F)B=O
barrier: 37.6 ± 0.4 kcal/mol
reaction energy: -35.3 ± 0.3 kcal/mol

reactant: CC1(F)BO1
product: C=C(F)BO
barrier: 39.2 ± 0.3 kcal/mol
reaction energy: -24.2 ± 0.3 kcal/mol

reactant: CC1(F)BO1
product: CBC(=O)F
barrier: 67.9 ± 0.4 kcal/mol
reaction energy: -3.6 ± 0.3 kcal/mol

reactant: CN1C(=O)OC1=O
product: CN=C=O.O=C=O
barrier: 20.6 ± 0.5 kcal/mol
reaction energy: -12.9 ± 0.5 kcal/mol